Isomers by computed energy, kJ/mol (electronic energies, gas phase; best shapes found; from a machine-learned potential)

C[C@H]1S[C@H]1C=S < S=CC1CCS1 < C=CS/C=C\S
0, 18 ± 2, 32 ± 2

C[C@H]1C(=O)[C@@H](C)C1(C)C < C=CC(C)(C)C(C)C=O < C[C@H]1C(C)(C)[C@]1(C)C=O < CC1=C(O)C(C)C1(C)C
0, 39 ± 2, 40 ± 2, 56 ± 2

CC#CC1=NOCC1 < CC#C/C(=C/C)N=O < C=C=C=C1CCON1 < C=CC(C#CC)N=O < C=C=C=C=NOCC < CC1=C=C=NOCC1 < CC#CC1=CC[OH+][N-]1
0, 93 ± 2, 109 ± 2, 130 ± 2, 177 ± 2, 181 ± 2, 249 ± 2

C[C@@H]1C(S)=NO[C@H]1C=O < C[C@H]1C=CO[C@@]1(S)N=O < CC(CC=O)C(=S)N=O < C[C@H]1C=CO[C@]12SN2O < CC(/C=C\O)C(=S)N=O < C[C@H]1C=CO[C@@]1([S-])[NH+]=O
0, 110 ± 3, 115 ± 3, 121 ± 3, 141 ± 9, 165 ± 3

CCC1(F)CC(=O)CO1 < CC/C(F)=C/C(=O)CO < C/C=C(F)/C=C(\O)CO < CC/C(F)=C/C(O)=C\O < OC/C(O)=C/C1(F)CC1
0, 64 ± 3, 101 ± 3, 117 ± 3, 158 ± 3

C[C@H]1OCC[C@@H]1CO ≈ OCC1CCOCC1 < OCCC1CCOC1 < C=CC(CO)CCO < C[C@H]1OC[C@@H]1CCO ≈ OCC[C@H]1C[C@@H]1CO
0, 0, 18 ± 1, 54 ± 1, 79 ± 1, 79 ± 1